Calculated barriers (gas phase, no zero-point energy; relative to separate molecules; closed-shell steps only)

CC(C)=C=C(C)C[SiH3]

| product | barrier (kJ/mol) |
|---|---|
| C=[SiH2].CC#CC(C)C | 266 ± 2 |
| CC1=C(C(C)(C)[SiH3])C1 | 302 ± 2 |


ONC1=CCN1

| product | barrier (kJ/mol) |
|---|---|
| C=CC(=N)NO | 116 ± 2 |
| ONC1=[NH+][CH-]C1 | 246 ± 2 |


CO[C@]1(O)C[C@]1(C)N

| product | barrier (kJ/mol) |
|---|---|
| COC(C)(O)C(C)=N | 207 ± 2 |
| COC(=O)C(C)(C)N | 214 ± 2 |
| CC1(N)CC1=O.CO | 222 ± 2 |
| COC(=O)CC(C)N | 235 ± 2 |
| C=C(N)C(C)(O)OC | 272 ± 2 |


S[C@H]1C[C@H]2C[C@@]2(S)C1

| product | barrier (kJ/mol) |
|---|---|
| S=C1CCCC(S)C1 | 231 ± 2 |
| C[C@@H]1C[C@H](S)CC1=S | 249 ± 2 |
| C[C@@H](S)C[C@H]1CC1=S | 350 ± 2 |


CCOC1(S)CC(=N)N1

| product | barrier (kJ/mol) |
|---|---|
| CCOC(=S)CC(=N)N | 151 ± 3 |
| C=C(S)OCC.N=C=N | 202 ± 3 |
| CCO.N=C1CC(S)=N1 | 256 ± 3 |
| CCOC(=S)NC(C)=N | 278 ± 3 |


C=C=C(O)C(N)C=O

| product | barrier (kJ/mol) |
|---|---|
| C=C1C(=O)[C@H](N)[C@@H]1O | 159 ± 2 |
| C#C[C@@]1(O)[C@@H](N)[C@H]1O | 206 ± 2 |
| C=CC(=O)C(N)C=O | 212 ± 2 |
| C=C[C@]1(O)N[C@@H]1C=O | 228 ± 2 |
| N/C=C\OCC#CO | 230 ± 3 |
| C=C=C=O.NCC=O | 352 ± 2 |


C[C@H]1O[Si@@H]1O.NC#CCCO

| product | barrier (kJ/mol) |
|---|---|
| C[C@H]1O[Si@@]1(O)/C(=C/N)CCO | 110 ± 3 |


ClC1=[C-][O+]=[SiH]C1

| product | barrier (kJ/mol) |
|---|---|
| ClCC1=C2O[SiH]12 | 252 ± 9 |


C[C@H]1CN(O)[C@](C)(F)C1

| product | barrier (kJ/mol) |
|---|---|
| CC1C[NH+]([O-])C(C)(F)C1 | 202 ± 3 |
| C[C@H]1C=N[C@](C)(F)C1.O | 263 ± 3 |
| C=C1CC(C)CN1O.F | 278 ± 3 |


CP1[C@H]2CC[C@]1(C#CF)S2

| product | barrier (kJ/mol) |
|---|---|
| CP12=C(C#CF)CCC1S2 | 153 ± 9 |
| C=PC1CCC(=C=CF)S1 | 171 ± 3 |


C=C(C)O/C(N)=N\C

| product | barrier (kJ/mol) |
|---|---|
| CC(C)=O.CN=C=N | 179 ± 2 |
| C=C(C)OC(=N)NC | 191 ± 2 |
| C=C(C)O.CN=C=N | 207 ± 2 |
| C#CC.CNC(N)=O | 233 ± 2 |
| C=C=C.CNC(N)=O | 242 ± 2 |
| C=CC.C=NC(N)=O | 255 ± 2 |


CN1CC(C)(C)N(O)C1=O

| product | barrier (kJ/mol) |
|---|---|
| C[N+]1=C(O)N([O-])C(C)(C)C1 | 98 ± 3 |
| CNCC(C)(C)N1OC1=O | 239 ± 3 |
| C=[N+](C)C(=O)N=C(C)C.[OH-] | 352 ± 9 |